Lowest calculated barriers found (electronic energies, gas phase; products apart; closed-shell steps only; machine-learned potential)

reaction, reaction energy, barrier (kJ/mol)
CC[C@H]1CC[C@H]1CF>>C=CCC.C=CCF,95 ± 2,282 ± 9
C=C=C(C)C1(O)CCNC1>>CC#CC.OC1=CCNC1,89 ± 3,264 ± 3
C=C=C(C)C1(O)CCNC1>>C=C=C(C)C1=CCNC1.O,42 ± 3,289 ± 3
C=C=C(C)C1(O)CCNC1>>C=C=C(C)C(=O)CCNC,-1 ± 3,350 ± 3
C=C=C(C)C1(O)CCNC1>>C=C=CC.O=C1CCNC1,54 ± 3,352 ± 3
C=C=C(C)C1(O)CCNC1>>C=C=C(C)C(=O)CNCC,0 ± 3,353 ± 3
C=C=C(C)C1(O)CCNC1>>C=C[C@]1(C)N2CC[C@@]1(O)C2,31 ± 3,418 ± 3
C=N/C=C1\C=CCOS1>>C1=CC2(C=NC2)SOC1,48 ± 3,164 ± 3
C=N/C=C1\C=CCOS1>>C/N=C\C1=C=CCOS1,150 ± 3,195 ± 3
C=N/C=C1\C=CCOS1>>C=NC1OCC=CC1=S,-47 ± 3,256 ± 9
C=N/C=C1\C=CCOS1>>C=NCC(=S)/C=C\C=O,-9 ± 3,270 ± 3
C=N/C=C1\C=CCOS1>>C1=NCC2C=C1SOC2,110 ± 3,282 ± 3
C=N/C=C1\C=CCOS1>>C=N[C@H]1C2=C[C@@H]1COS2,245 ± 3,338 ± 3